[R]CN=C=O with water (addition): computed barriers against R (gas phase, electronic energies; relative to separate molecules; lowest routes found; from a machine-learned potential, ±2 kJ/mol)

R = silyl: O.O=C=NC[SiH3] → OC(O)=NC[SiH3]

barrier, kJ/mol
C[Si](C)(C)CN=C=O.O → C[Si](C)(C)CN=C(O)O: 179
CC(=O)OCN=C=O.O → CC(=O)OCN=C(O)O: 182
O.O=C=NCBr → OC(O)=NCBr: 171
C#CCN=C=O.O → C#CCN=C(O)O: 186
O.O=C=NCC1CCC1 → OC(O)=NCC1CCC1: 184
N#CCCN=C=O.O → N#CCCN=C(O)O: 164
O.O=C=NC[SiH3] → OC(O)=NC[SiH3]: 183
O.O=C=NCc1ccncc1 → OC(O)=NCc1ccncc1: 182